Isomers, calculated energies in kcal/mol (electronic energies, gas phase; best shapes found; machine-learned potential, ±0.6 kcal/mol)

CNC(=O)CC=C=N  0.0
CNC(=O)CC#CN  9.9
C/N=C(/O)CC#CN  27.1
CN/C(O)=C\C#CN  30.0

---

NC=C=C(N)OC(=O)F  0.0
NC#CC(N)(O)C(=O)F  8.6
NC#C[C@]1(N)O[C@@]1(O)F  28.0

---

O=C(O)CCC(=O)/C=C(\O)CCO  0.0
O=C(O)CC/C(O)=C/C(=O)CCO  1.7
OCC/C(O)=C/C1(O)CC=C(O)O1  36.1

---

C[C@H]1CC(=N)[C@@H](Br)C1  0.0
CC(C)CC(Br)C#N  3.3
CC1(C)CC(Br)C1=N  17.6
CC(C)CC1(Br)C=N1  41.4